CC(=O)/C=C/C(F)(F)F with 8 partners: lowest computed barriers found (gas phase, no zero-point energy; relative to separate molecules; machine-learned potential, ±0.9 kcal/mol)

hydrogen bromide: C/C(O)=C/C(Br)C(F)(F)F, barrier 9.8 kcal/mol, ΔE -10.4 kcal/mol
cyclopentadiene: CC(=O)[C@H]1[C@H](C(F)(F)F)[C@H]2C=C[C@@H]1C2, barrier 10.3 kcal/mol, ΔE -31.8 kcal/mol
1,3-butadiene: CC(=O)[C@H]1CC=CC[C@@H]1C(F)(F)F, barrier 14.5 kcal/mol, ΔE -46.1 kcal/mol
furan: CC(=O)[C@H]1[C@H](C(F)(F)F)[C@@H]2C=C[C@H]1O2, barrier 16.0 kcal/mol, ΔE -13.8 kcal/mol
methyl vinyl ether: CO[C@H]1C[C@H](C(F)(F)F)C=C(C)O1, barrier 18.3 kcal/mol, ΔE -36.6 kcal/mol
ethanol: CCOC(/C=C(/C)O)C(F)(F)F, barrier 22.6 kcal/mol, ΔE -10.7 kcal/mol
ammonia: CC(N)(O)/C=C/C(F)(F)F, barrier 32.4 kcal/mol, ΔE -7.8 kcal/mol
phenol: CC(=O)[C@H](CC(F)(F)F)[C@H]1C=CC=CC1=O, barrier 34.0 kcal/mol, ΔE -8.7 kcal/mol